Calculated reactions and barriers (gas phase, no zero-point energy; products apart; closed-shell steps only; from a machine-learned potential)

CCN(CCl)[CH:1]1[CH2:2][CH2:3]1 → CCN(CCl)[CH2:1][CH:2]=[CH2:3] (rearrangement): broken C1–C3, C2–H4; formed C1–H4; ΔE -18 ± 2 kJ/mol, Ea = 293 ± 9 kJ/mol

CCN(CCl)[CH:1]1[CH2:2][CH2:3]1 → CCN(CCl)[C:1]([CH3:2])=[CH2:3] (rearrangement): broken C1–H4, C2–C3; formed C2–H4; ΔE -40 ± 2 kJ/mol, Ea = 316 ± 9 kJ/mol

ClC[N:3](C1CC1)[CH2:2][CH3:1] → ClC[NH:3]C1CC1.[CH2:1]=[CH2:2] (loss of ethylene): broken C1–H4, C2–N3; formed N3–H4; ΔE 107 ± 2 kJ/mol, Ea = 328 ± 2 kJ/mol

CCN([CH2:1][Cl:2])[CH:3]1C[CH2:4]1 → CCN1[CH2:1][CH2:4]C[CH:3]1[Cl:2] (rearrangement): broken C1–Cl2, C3–C4; formed C1–C4, Cl2–C3; ΔE -107 ± 2 kJ/mol, Ea = 341 ± 2 kJ/mol

C[C@@H](O)[CH2:1][C@@H:2](C)[CH2:3]/N=[CH:4]\CF → CC(O)/[CH:1]=[CH:2]\C.FC[CH2:4]N=[CH2:3] (fragmentation): broken C1–H5, C2–C3; formed C4–H5; ΔE 96 ± 3 kJ/mol, Ea = 240 ± 3 kJ/mol

C[C@@H](O)[CH2:1][C@@H:2](C)[CH2:3]/N=[CH:4]\CF → CC(O)/[CH:1]=[CH:2]/C.FC[CH2:4]N=[CH2:3] (fragmentation): broken C1–H5, C2–C3; formed C4–H5; ΔE 89 ± 3 kJ/mol, Ea = 250 ± 3 kJ/mol

C[C@@H](C/N=C\CF)C[C@@H:2]([CH3:1])[OH:3] → CC(C/N=C\CF)C[CH:2]=[CH2:1].[OH2:3] (loss of water): broken C1–H4, C2–O3; formed O3–H4; ΔE 62 ± 3 kJ/mol, Ea = 292 ± 3 kJ/mol

C[C@@H](C/N=C\CF)[CH2:3][C@@H:1](C)[OH:2] → CC(C/N=C\CF)/[CH:3]=[CH:1]/C.[OH2:2] (loss of water): broken C1–O2, C3–H4; formed O2–H4; ΔE 52 ± 3 kJ/mol, Ea = 302 ± 3 kJ/mol

C[C@H](C[C@@H](C)O)C/[N:1]=[CH:2]\CF → C[C@H](C[C@@H](C)O)C[NH:1][C:2]CF ([1,2] hydrogen shift): broken C2–H3; formed N1–H3; ΔE 96 ± 3 kJ/mol, Ea = 336 ± 3 kJ/mol

C[C@@H](C/N=C\CF)[CH2:3][C@@H:1](C)[OH:2] → CC(C/N=C\CF)[CH3:3].C[CH:1]=[O:2] (loss of acetaldehyde): broken C1–C3, O2–H4; formed C3–H4; ΔE 53 ± 3 kJ/mol, Ea = 367 ± 3 kJ/mol

CC(C)C(C)(C#[C:2]O)[NH2:1] → CC(C)C1(C)[C-]=[C:2](O)[NH2+:1]1 (ring closure (ring of 4)): formed N1–C2; ΔE 167 ± 3 kJ/mol, Ea = 194 ± 3 kJ/mol

CC(C)C(C)(N)[C:1]#C[OH:2] → CC(C)C(C)(N)[CH:1]=C=[O:2] (rearrangement): broken O2–H3; formed C1–H3; ΔE -127 ± 3 kJ/mol, Ea = 260 ± 3 kJ/mol

CC(C)[C:1](C)([NH2:2])[C:3]#CO → CC(C)[C:1](C)=[NH:2].OC#[CH:3] (fragmentation): broken C1–C3, N2–H4; formed C3–H4; ΔE 75 ± 3 kJ/mol, Ea = 287 ± 3 kJ/mol

CC(C)C(C)([NH2:1])[C:2]#[C:3]O → CC(C)C1(C)[NH:1]/[C:2]1=[CH:3]/O (rearrangement): broken N1–H4; formed N1–C2, C3–H4; ΔE -8 ± 3 kJ/mol, Ea = 321 ± 3 kJ/mol

C[CH:1](C)[C:2](C)(C#CO)[NH2:3] → C[C:2](C#CO)=[NH:3].C[CH2:1]C (fragmentation): broken C1–C2, N3–H4; formed C1–H4; ΔE 63 ± 3 kJ/mol, Ea = 424 ± 3 kJ/mol

O=[C:1]1[C@@H:2]2[C:3](=S)[C@@H:4]12 → O=[C:1]=[CH:4][CH:2]=[C:3]=S (rearrangement): broken C1–C2, C3–C4; ΔE -80 ± 2 kJ/mol, Ea = 82 ± 2 kJ/mol